Isomers, calculated energies in kcal/mol (gas phase, electronic energies; best shapes found)

CC(C)C1=COC(=O)C1 < C[C@@H]1C[C@@]12COC(=O)C2 < C[C@@H]1C[C@]1(C=O)CC=O < C[C@@H]1C[C@]12C=C(O)OC2 < C[C@@H]1C[C@@]1(C=C=O)CO
0.0, 9.2 ± 0.4, 26.5 ± 0.4, 33.8 ± 0.4, 39.9 ± 0.4

---

N#Cc1ccc(N2CC2Br)cc1 < C=C(Br)/N=C1/C=CC(C#N)=CC1 < N#CC12C=CC(=NCC1Br)C=C2
0.0, 11.0 ± 0.8, 49.8 ± 0.8

---

CC/N=C/OC < C/C=N/COC < C=NCCOC < COCN1CC1
0.0, 9.5 ± 0.4, 16.8 ± 0.4, 28.8 ± 0.4

---

CC(=O)C1CN1S < C/C(O)=C/CN=S < C=C(O)C1CN1S < C/C(O)=C1/CN1S
0.0, 5.2 ± 2.1, 9.2 ± 0.5, 20.7 ± 0.5

---

CC(=O)CC#CF < C=COC=C=CF < CC1C=C=C(F)O1 < C=CC(O)C#CF < C[C@@H]1O[C@@H]1C#CF
0.0, 10.2 ± 0.5, 13.7 ± 0.5, 19.2 ± 0.5, 25.8 ± 0.5

---

C=NP(Br)OC(=O)Cl < O=C(Cl)OP1CN1Br < O=C(Cl)ON1CP1Br
0.0, 44.3 ± 0.6, 57.8 ± 0.6

---

CC1CN=CN([SiH3])C1 < CC1([SiH3])CN=CNC1 < [SiH3][C@]12CN[C@H](C1)NC2 < C=NCC(C)([SiH3])C=N < CC1([SiH3])CN[C]NC1 < C=N/C=N\CC(C)[SiH3] < C=NCNCC(=C)[SiH3] < CC1([SiH2-])CNC=[NH+]C1
0.0, 15.4 ± 0.6, 20.7 ± 0.6, 35.7 ± 0.6, 38.5 ± 0.6, 38.8 ± 0.6, 48.3 ± 0.6, 58.8 ± 0.6

---

O=C=CCSC(=O)Cl < O=C(Cl)SC1C=C1O < OC1(OC(=S)Cl)C=C1 < OC1=CC1OC(=S)Cl
0.0, 35.0 ± 0.6, 50.5 ± 0.6, 53.6 ± 0.6

---

C=C=CC/N=C\F < C=C=CC/N=C/F < C#CC(CF)N=C < C#CC(F)CN=C < C=NCC=C=CF < C#CC1CN1CF
0.0, 0.5 ± 0.5, 11.0 ± 0.5, 11.5 ± 0.5, 13.6 ± 0.5, 22.4 ± 0.5

---

C#CCC1CN1c1ccccc1 < C1=C[C@@H]2C=CC=C[C@H]2N2C[C@@H]2C=1 < C#CCC1[CH-][NH+]1c1ccccc1
0.0, 34.5 ± 0.8, 53.2 ± 0.8